Computed reactions and their energies (gas phase, electronic energies; relative to separate molecules; products apart, ions in contact; closed-shell steps only; from a machine-learned potential, ±0.8 kcal/mol)

# N#CC(O)ON
  N#CC=O.NO   reaction energy 19.2 kcal/mol
  NON=C=CO   reaction energy 62.7 kcal/mol  ([1,3] shift of a group)

* * *

# C/C=C\SC(=S)CSC
  C=C[C@H]1S[C@]1(S)CSC   reaction energy 7.3 kcal/mol
  C=C(S)S/C=C\C.C=S   reaction energy 37.0 kcal/mol
  CC/C=[S+]\C([S-])=C\SC   reaction energy 32.2 kcal/mol  ([1,5] hydrogen shift)
  CCC1SC([S-])=C[S+]1C   reaction energy 14.4 kcal/mol
  C=CC=S.CSCC=S   reaction energy 29.7 kcal/mol
  C/C=C\S/C(S)=C/SC   reaction energy 8.1 kcal/mol  ([1,3] hydrogen shift)
  CSCC1(S)CC=CS1   reaction energy -7.0 kcal/mol

* * *

# C/N=C(\C=C(\C)O)C(C)C
  CN/C(=C\C(C)=O)C(C)C   reaction energy -14.6 kcal/mol  ([1,5] hydrogen shift)
  C.C/N=C(\C=C=O)C(C)C   reaction energy 14.0 kcal/mol  (loss of methane)

* * *

# CB[C@](C)(F)C(=O)[C@@H](C)Cl
  C=C(BC)C(=O)C(C)Cl.F   reaction energy 11.6 kcal/mol  (loss of hydrogen fluoride)
  C[BH-](C(C)Cl)C(C)(F)C#[O+]   reaction energy 31.6 kcal/mol  ([1,3] shift of a group)
  C=CC(=O)C(C)(F)BC.Cl   reaction energy 21.7 kcal/mol  (loss of hydrogen chloride)
  CBC(C)(F)/C(O)=C(/C)Cl   reaction energy 12.3 kcal/mol  ([1,3] hydrogen shift)

* * *

# COCC/C(OCOC)=[S+]/C
  C=C/C(OCOC)=[S+]/C.CO   reaction energy 13.9 kcal/mol  (loss of methanol)
  COCOC1CC(OC)[S+]1C   reaction energy 10.4 kcal/mol
  C=O.COCC/C(OC)=[S+]/C   reaction energy 7.0 kcal/mol  (loss of formaldehyde)
  C=O.COCCC(=O)[S+](C)C   reaction energy 5.5 kcal/mol  (loss of formaldehyde)

* * *

# C[C@H]1C[C@@H]1CCl.O[SiH]1CC1
  CC[Si@@H](O)[C@@H](Cl)[C@H]1C[C@@H]1C   reaction energy -44.3 kcal/mol
  C[C@H]1CC[Si@@H](O)C[C@@H]1CCl   reaction energy -67.7 kcal/mol

* * *

# CNOC(=S)C(/C=C/F)CO
  C=N.O=C(S)C(/C=C/F)CO   reaction energy -20.6 kcal/mol
  C=O.CNO/C(S)=C/C=C/F   reaction energy 32.3 kcal/mol  (loss of formaldehyde)
  C=O.CNOC(=S)/C=C/CF   reaction energy 17.5 kcal/mol  (loss of formaldehyde)
  C=O.CNOC(=S)/C=C\CF   reaction energy 21.8 kcal/mol  (loss of formaldehyde)
  C=C(/C=C/F)C(=S)ONC.O   reaction energy 9.7 kcal/mol  (loss of water)
  C=N.OCC(/C=C/F)C(O)=S   reaction energy -16.5 kcal/mol
  CNO[C@H]1S[C@@H](F)C=C1CO   reaction energy -6.3 kcal/mol
  CNOC(=S)[C@H]1CO[C@@H](F)C1   reaction energy -19.1 kcal/mol
  CNOC(=S)[C@H]1CO[C@@H]1CF   reaction energy 7.5 kcal/mol

* * *

# C=CC(O)C#COC(=C)CN
  C=C=CN.C=CC(O)C=C=O   reaction energy -3.7 kcal/mol
  C=C/C(O)=C\[C]OC(=C)CN   reaction energy 1.6 kcal/mol  ([1,2] hydrogen shift)
  C=C/C(O)=C/[C]OC(=C)CN   reaction energy -4.7 kcal/mol  ([1,2] hydrogen shift)
  C=C(CN)OC#CC(=O)CC   reaction energy -19.2 kcal/mol
  C=C=CC#COC(=C)CN.O   reaction energy 18.3 kcal/mol  (loss of water)